Loss of hydrogen bromide, calculated barrier and reaction energy (gas phase, electronic energies; products apart; closed-shell steps only; ±0.6 kcal/mol)

barrier, reaction energy in kcal/mol
- C/C(P)=C(\N)C(C)(N)Br → Br.C=C(N)/C(N)=C(/C)P: 17.0, 18.9
- COC/C=C(/C)C(C)Br → Br.C=C/C(C)=C\COC: 43.7, 19.9
- C=C(Br)CN(CBr)SC → Br.C=C=CN(CBr)SC: 69.4, 30.4
- CC(OO)OCBr → Br.CC1OCOO1: 39.2, 7.4
- CCC(F)(Cl)Br → Br.C/C=C(\F)Cl: 54.0, 19.9
- CO/C(=C(/N)Br)C(C)F → Br.COC(=C=N)C(C)F: 42.1, 26.9